Isomers, calculated energies in kJ/mol (electronic energies, gas phase; best shapes found; ±3 kJ/mol)

isomer,energy
C/C(O)=N/C(C)CC=O,0
CC(=O)N1OCCC1C,90
C=CCCONC(C)=O,170
C=CCCO/N=C(\C)O,183
C=C([O-])[NH+]1OCCC1C,255

isomer,energy
O[C@H]1CO[C@@H](S)N=C1Br,0
OC1=C(Br)NC(S)OC1,11
OC/C(O)=C(Br)\N=C\S,12
OC/C(O)=C(/Br)NC=S,13
C=C(O)/C(Br)=N\C(O)S,42
O/C=C(O)\C(Br)=N/CS,63
O[C@]1([C@H](Br)/N=C/S)CO1,68
OC[C@]1(O)C(Br)=N[C@@H]1S,69